Computed reactions, easiest found (electronic energies, gas phase; products apart; machine-learned potential, ±3 kJ/mol)

product, barrier, reaction energy (kJ/mol)

Start: C/C=C(\CNC)C(C)C=O
C/C=C1\CN(C)[C@H](O)[C@@H]1C	110	-43
C=CC(=C)C(C)C=O.CN	209	71
CN/C=C1\[C@H](C)CO[C@H]1C	265	-16
C/C=C\O.CC#CCNC	296	177
C/C=C(/CC)CN(C)C=O	305	-70